Lowest calculated barriers found (gas phase, no zero-point energy; reactants and products apart; closed-shell steps only)

# NC(O)=C=C=S
  NC(=O)C#CS   activation energy 31.7 ± 0.5 kcal/mol, reaction energy -0.4 ± 0.4 kcal/mol  ([1,5] hydrogen shift)
  NC(=O)C=C=S   activation energy 32.0 ± 0.5 kcal/mol, reaction energy -18.1 ± 0.4 kcal/mol  ([1,3] hydrogen shift)
  N=C(O)C#CS   activation energy 43.0 ± 0.5 kcal/mol, reaction energy 10.7 ± 0.4 kcal/mol  ([1,5] hydrogen shift)
  N.O=C=C=C=S   activation energy 44.0 ± 0.4 kcal/mol, reaction energy 3.6 ± 0.5 kcal/mol  (loss of ammonia)
  N=C(O)C=C=S   activation energy 49.0 ± 0.4 kcal/mol, reaction energy -6.6 ± 0.4 kcal/mol  ([1,3] hydrogen shift)
  N=C=C=C=S.O   activation energy 60.2 ± 0.4 kcal/mol, reaction energy 20.2 ± 0.4 kcal/mol  (loss of water)
# CNN1CNC(=N)CS1
  CNN1CN=C(N)CS1   activation energy 44.3 ± 0.6 kcal/mol, reaction energy -0.7 ± 0.6 kcal/mol  ([1,3] hydrogen shift)
  CNN1CNC(N)=CS1   activation energy 58.2 ± 0.6 kcal/mol, reaction energy 5.8 ± 0.6 kcal/mol  ([1,3] hydrogen shift)
  C[NH+]1CC(=N)NCN1[S-]   activation energy 63.1 ± 0.6 kcal/mol, reaction energy 24.4 ± 0.6 kcal/mol  ([1,3] shift of a group)
  CNN(CN=C=N)SC   activation energy 113.0 ± 0.7 kcal/mol, reaction energy 18.9 ± 0.6 kcal/mol
# CC1C(F)=NC2=CCN21
  C=CC1=NC(C)C(F)=N1   activation energy 19.6 ± 0.7 kcal/mol, reaction energy -37.8 ± 0.6 kcal/mol  (ring opening)
  CC1=C(F)N=C2CCN21   activation energy 48.3 ± 0.6 kcal/mol, reaction energy -22.9 ± 0.6 kcal/mol  ([1,5] hydrogen shift)
  CC1=[N+]2CC=C2[N-]C1F   activation energy 52.2 ± 0.6 kcal/mol, reaction energy 20.7 ± 0.6 kcal/mol  ([1,2] hydrogen shift)
  C=C/C(F)=N\C1=NCC1   activation energy 53.6 ± 0.7 kcal/mol, reaction energy -9.1 ± 0.6 kcal/mol
  C[C@@H]1[C@H](F)N=C2C=CN21   activation energy 61.3 ± 0.7 kcal/mol, reaction energy 2.5 ± 0.6 kcal/mol  ([1,5] hydrogen shift)
# C=C1C(=C=C(O)CC)C1O
  C=C1/C(=C\C(=O)CC)C1O   activation energy 45.4 ± 0.4 kcal/mol, reaction energy -26.1 ± 0.4 kcal/mol  ([1,3] hydrogen shift)
# C=NC(S)OC.CC1NCCO1
  CO[C@@H](S)N(C)N1CCO[C@H]1C   activation energy 62.8 ± 2.2 kcal/mol, reaction energy 3.8 ± 0.8 kcal/mol  (addition)
  CO[C@@H](S)NC[C@]1(C)NCCO1   activation energy 74.0 ± 1.0 kcal/mol, reaction energy -26.9 ± 0.8 kcal/mol  (addition)
# C=C(F)CN.CN(N)C#N
  CN(N)C(=N)C/C(F)=C/N   activation energy 36.3 ± 0.7 kcal/mol, reaction energy -24.4 ± 0.7 kcal/mol  (addition)
  CN(N)C(=N)CC1(F)CN1   activation energy 46.9 ± 0.7 kcal/mol, reaction energy -11.7 ± 0.7 kcal/mol
  CN(C#N)NC(C)(F)CN   activation energy 51.4 ± 0.7 kcal/mol, reaction energy -30.4 ± 0.7 kcal/mol  (addition)
# C=CC(=O)/C(=C\C)C(O)CC
  C=C/C(O)=C(/C=C)C(O)CC   activation energy 33.0 ± 0.5 kcal/mol, reaction energy 6.9 ± 0.4 kcal/mol  ([1,5] hydrogen shift)
  C=C[C@@]1([C@H](O)CC)C(=O)[C@H]1C   activation energy 52.5 ± 0.5 kcal/mol, reaction energy 22.7 ± 0.4 kcal/mol
  C=CC(=O)/C(C=O)=C\C.CC   activation energy 89.8 ± 0.4 kcal/mol, reaction energy 10.8 ± 0.4 kcal/mol  (loss of ethane)
# N/N=C/C(S)NS
  N/N=C/C(S)[NH2+][S-]   activation energy 31.6 ± 0.5 kcal/mol, reaction energy 9.6 ± 0.6 kcal/mol
  N/N=C/C=N\S.S   activation energy 41.8 ± 0.5 kcal/mol, reaction energy 11.4 ± 0.5 kcal/mol  (loss of hydrogen sulfide)
  NN[C@@H]1SN[C@H]1S   activation energy 43.6 ± 2.1 kcal/mol, reaction energy 11.1 ± 0.5 kcal/mol
  N=S.NN/C=C/S   activation energy 46.4 ± 0.5 kcal/mol, reaction energy 44.0 ± 0.5 kcal/mol
  NN/C=C(/S)NS   activation energy 69.8 ± 0.5 kcal/mol, reaction energy 6.8 ± 0.5 kcal/mol  ([1,3] hydrogen shift)
# C/C(SN)=C(\Br)CC#N
  CC(=S)/C(Br)=C\C#N.N   activation energy 39.1 ± 0.6 kcal/mol, reaction energy 11.3 ± 0.6 kcal/mol  (loss of ammonia)
  CC(=S)/C(Br)=C/C#N.N   activation energy 41.2 ± 0.6 kcal/mol, reaction energy 8.2 ± 0.6 kcal/mol  (loss of ammonia)
  C[C@]1(SN)[C@H](Br)[C@@H]1C#N   activation energy 67.7 ± 0.6 kcal/mol, reaction energy 7.9 ± 0.6 kcal/mol
# C#CC1=C(C)C(C)N1OC
  C#CC(=N\OC)/C(C)=C/C   activation energy 19.0 ± 0.7 kcal/mol, reaction energy -20.3 ± 0.7 kcal/mol  (ring opening)
  C#CC(=N\OC)/C(C)=C\C   activation energy 21.6 ± 0.7 kcal/mol, reaction energy -16.8 ± 0.7 kcal/mol  (ring opening)
  C#CC1=N[C@@H](C)[C@H]1C.C=O   activation energy 32.5 ± 0.7 kcal/mol, reaction energy -22.5 ± 0.7 kcal/mol  (loss of formaldehyde)
  C#CC1=N[C@@H](C)[C@@H]1C.C=O   activation energy 36.1 ± 0.7 kcal/mol, reaction energy -23.2 ± 0.7 kcal/mol  (loss of formaldehyde)
  C#CC1=C(C)C(C)N1.C=O   activation energy 45.2 ± 2.1 kcal/mol, reaction energy -17.6 ± 0.7 kcal/mol  (loss of formaldehyde)
  C=C=C1C(=C)C(C)N1OC   activation energy 53.2 ± 0.7 kcal/mol, reaction energy 1.4 ± 0.7 kcal/mol  ([1,5] hydrogen shift)
# C=CC(=O)PF.FC1=CCN1
  FPC1=CC[C@@H]2CN[C@]2(F)O1   activation energy 18.7 ± 0.8 kcal/mol, reaction energy -45.6 ± 0.8 kcal/mol  ([4+2] cycloaddition)
  C[C@@H](C(=O)PF)[C@@H]1CN=C1F   activation energy 22.4 ± 0.8 kcal/mol, reaction energy -39.9 ± 0.8 kcal/mol  (addition)
  FPC1=CC[C@@]2(F)NC[C@H]2O1   activation energy 26.5 ± 0.8 kcal/mol, reaction energy -39.8 ± 0.8 kcal/mol  ([4+2] cycloaddition)
  C=C[C@@H](O[C@H]1CN=C1F)PF   activation energy 40.5 ± 0.8 kcal/mol, reaction energy -13.0 ± 0.8 kcal/mol  (addition)
# CC([SiH3])C(O)=S
  CC([SiH3])C(=O)S   activation energy 28.9 ± 0.4 kcal/mol, reaction energy -1.6 ± 0.4 kcal/mol  ([1,3] hydrogen shift)
  CC=C=S.O[SiH3]   activation energy 42.9 ± 0.5 kcal/mol, reaction energy 11.5 ± 0.4 kcal/mol
  C/C([SiH3])=C(\O)S   activation energy 57.6 ± 0.4 kcal/mol, reaction energy 14.3 ± 0.4 kcal/mol  ([1,3] hydrogen shift)
  C[C@@H]1[SiH2]S[C@@H]1O   activation energy 61.3 ± 0.5 kcal/mol, reaction energy -8.4 ± 0.4 kcal/mol
  CC(C=S)[SiH2]O   activation energy 67.6 ± 0.5 kcal/mol, reaction energy -23.8 ± 0.4 kcal/mol
  CC[SiH3].O=C=S   activation energy 73.4 ± 0.4 kcal/mol, reaction energy -6.7 ± 0.4 kcal/mol